Computed reactions and their energies (gas phase, electronic energies; reactants and products apart; ±0.6 kcal/mol)

C[BH:3]C.NCC[C:1]#[N:2] → C[B:3](C)/[N:2]=[CH:1]\CCN (addition): broken B3–H4; formed C1–H4, N2–B3; ΔE -33.6 kcal/mol

C[BH:4][CH3:3].NCC[C:1]#[N:2] → C[BH:4][N:2]=[C:1](CCN)[CH3:3] (two become one): broken C3–B4; formed C1–C3, N2–B4; ΔE -31.1 kcal/mol

C[BH:2]C.N#CC[CH2:1]N → C[B:2](C)[CH:1](N)CC#N.[H:3][H:4] (exchange): broken C1–H3, B2–H4; formed C1–B2, H3–H4; ΔE 4.2 kcal/mol

C[BH:3][CH3:2].N#CC[CH2:1]N → C[BH:3][CH:1](N)CC#N.[CH4:2] (exchange): broken C1–H4, C2–B3; formed C1–B3, H4–C2; ΔE 1.0 kcal/mol

* * *

C[BH:2]C.N[CH2:1]CF → C[B:2](C)[CH:1](N)CF.[H:3][H:4] (exchange): broken C1–H3, B2–H4; formed C1–B2, H3–H4; ΔE 5.1 kcal/mol

C[BH:2][CH3:3].N[CH2:1]CF → C[BH:2][CH:1](N)CF.[CH4:3] (exchange): broken C1–H4, B2–C3; formed C1–B2, H4–C3; ΔE -0.6 kcal/mol

C[BH:3]C.NC[CH2:1][F:2] → C[B:3](C)[F:2].NC[CH3:1] (exchange): broken C1–F2, B3–H4; formed C1–H4, F2–B3; ΔE -56.0 kcal/mol